Loss of hydrogen, calculated (gas phase, no zero-point energy; closed-shell steps only; machine-learned potential)

barrier in kcal/mol
BCC1OCCO1>>B1C[C@H]2OC[C@@H]1O2.[H][H]  34.6 ± 0.5
COC(C)/C(S)=C(\C)N>>COC(C)C(=S)C(C)=N.[H][H]  66.1 ± 0.6
C[BH-](C)/[NH+]=C(\C)[SiH3]>>CB(C)/N=C(/C)[SiH3].[H][H]  44.3 ± 0.5
C=C(C)N(N)[SiH3]>>C=C(C)N1N[SiH2]1.[H][H]  72.5 ± 0.5
CSSC(C)CCO>>CSSC(C)CC=O.[H][H]  93.8 ± 0.6
CCC#CCO>>CCC#CC=O.[H][H]  96.0 ± 0.3
N#COC(=[SH+])O[BH2-]CO>>N#COC1(S)OBCO1.[H][H]  24.6 ± 0.6
C=C(OC)C(C)CN=N>>C=C(OC)C(C)C=[N+]=[N-].[H][H]  62.9 ± 0.6
O=C(F)N[SiH2]O>>O=C(F)/N=[SiH]\O.[H][H]  73.8 ± 0.4
C[SiH2]C(C)(N)C=S>>C[Si@H]1N[C@@]1(C)C=S.[H][H]  75.5 ± 0.6
[BH3-][SH+]CCCO>>BSCCCO.[H][H]  23.1 ± 0.5
CC(F)O/C(N)=C/N>>CC(F)OC(=N)C=N.[H][H]  71.2 ± 0.6